Calculated reaction energies (gas phase, no zero-point energy; products apart; closed-shell steps only; ±0.6 kcal/mol)

{"reactant": "C/C(C#N)=C(/Cl)C(C)O", "reactions_kcal_mol": [{"product": "C=C(C#N)/C(Cl)=C/C.O", "reaction_energy": 10.2, "type": "loss of water"}, {"product": "C[C@]1(O)[C@H](Cl)[C@]1(C)C#N", "reaction_energy": 8.0}, {"product": "C.C=C(C#N)/C(Cl)=C/O", "reaction_energy": 15.5, "type": "loss of methane"}, {"product": "C=C/C(Cl)=C(\\C)C#N.O", "reaction_energy": 11.5, "type": "loss of water"}, {"product": "C[C@H]1O[C@]1(Cl)[C@H](C)C#N", "reaction_energy": 10.2}, {"product": "C/C(C#N)=C/Cl.CC=O", "reaction_energy": 15.0, "type": "loss of acetaldehyde"}, {"product": "CC(=C=N)[C@]1(Cl)C[C@@H]1O", "reaction_energy": 35.7}]}


{"reactant": "CC(=O)C[C@H]1C[C@@H]1/C=C/c1ccccc1", "reactions_kcal_mol": [{"product": "CC(=O)C/C=C(C)\\C=C\\c1ccccc1", "reaction_energy": -12.9}]}